Easiest reactions found, calculated (gas phase, electronic energies; reactants and products apart; closed-shell steps only)

C=C/C=N/C.CCC1=CC1=N
→ C=C[C@@H](N=C)[C@]1(CC)CC1=N: Ea = 1.32 ± 0.03 eV   ΔE -1.11 ± 0.03 eV  (addition)


CC#C/C=C\N
→ CC=C=CC=N: Ea = 1.95 ± 0.02 eV   ΔE 0.14 ± 0.02 eV  ([1,5] hydrogen shift)


CC(=O)Cc1cncs1
→ C/C(O)=C\c1cncs1: Ea = 2.76 ± 0.03 eV   ΔE 0.33 ± 0.03 eV  ([1,3] hydrogen shift)
→ C=C(O)Cc1cncs1: Ea = 3.03 ± 0.03 eV   ΔE 0.48 ± 0.03 eV  ([1,3] hydrogen shift)
→ CC1=C[C@@H]2SC=N[C@@H]2O1: Ea = 3.03 ± 0.03 eV   ΔE 0.56 ± 0.03 eV
→ C/C([O-])=C/C1C=NC=[S+]1: Ea = 3.03 ± 0.03 eV   ΔE 2.98 ± 0.09 eV  ([1,2] hydrogen shift)
→ C[C@@H]1C=C2SC=N[C@@H]2O1: Ea = 3.18 ± 0.03 eV   ΔE 1.11 ± 0.03 eV
→ C=C1CN=CS1.C=C=O: Ea = 3.19 ± 0.03 eV   ΔE 1.96 ± 0.03 eV  (loss of ketene)
→ O=C1CC2(C=NCS2)C1: Ea = 3.20 ± 0.03 eV   ΔE 1.10 ± 0.03 eV